Easiest reactions found, calculated (electronic energies, gas phase; reactants and products apart; closed-shell steps only; machine-learned potential)

reaction, barrier, reaction energy (kJ/mol)
C=CC(F)S/C=C/CC#N >> N#CCC(C=S)C/C=C/F  133 ± 3  -12 ± 3
C=CC(F)S/C=C/CC#N >> C=C[C@H](F)[C@@H](C=S)CC#N  230 ± 9  -13 ± 3
C=CC(F)S/C=C/CC#N >> C=C=CS/C=C/CC#N.F  279 ± 3  98 ± 3
C=CC(F)S/C=C/CC#N >> N#CCC1CC=C(F)SC1  310 ± 9  -101 ± 3
C=CC(F)S/C=C/CC#N >> C#CSC(F)C=C.C=C=N  346 ± 3  266 ± 3
CC(=N)OC1=C(N)CC1 >> C=C(N)C(=C)OC(C)=N  165 ± 3  -19 ± 3
CC(=N)OC1=C(N)CC1 >> CC1(N)NC2=C(CC2)O1  208 ± 3  84 ± 3
CC(=N)OC1=C(N)CC1 >> C[C@]1(N)O[C@@]12CCC2=N  264 ± 9  41 ± 3
CC(=N)OC1=C(N)CC1 >> C=C=N.NC1CCC1=O  295 ± 3  113 ± 3
CC(=N)OC1=C(N)CC1 >> C=C=N.NC1=C(O)CC1  318 ± 3  161 ± 3
CC(=N)OC1=C(N)CC1 >> CCC(=C=N)OC(C)=N  408 ± 3  37 ± 3
C=CCS/C=C/C1CC1 >> C=CCC(C=S)C1CC1  104 ± 3  -1 ± 3
C=CC(S/C=C\Cl)C(F)(F)F >> FC(F)(F)/C=C/CC(Cl)C=S  116 ± 3  -18 ± 3
C=CC(S/C=C\Cl)C(F)(F)F >> C=C=CC(F)(F)F.S=CCCl  267 ± 3  141 ± 3
C=CC(C)C(=C)BC >> CB[C@]12CC[C@H]1[C@H]2C  226 ± 9  25 ± 2
C=CC(C)C(=C)BC >> C#CBC.C/C=C/C  231 ± 2  116 ± 2
C=CC(C)C(=C)BC >> C=C[C@H](C)[C@H]1CB1C  242 ± 2  52 ± 2
C=CC(C)C(=C)BC >> C#C.CB/C(C)=C/C  285 ± 2  154 ± 2
C=CC(C)C(=C)BC >> C/C=C/C.C=C=BC  319 ± 3  184 ± 2
C=CC(C)C(=C)BC >> C=C1B(C)[C@H](C)[C@H]1C  368 ± 3  -13 ± 2
C=CSC(N)C=C >> N/C=C\CCC=S  104 ± 2  -22 ± 2
C=CSC(N)C=C >> C=CC=N.CC=S  135 ± 2  58 ± 2
C=CSC(N)C=C >> C/C=C\N.C=C=S  168 ± 2  77 ± 2
C=CSC(N)C=C >> C=C=CN.CC=S  223 ± 2  135 ± 2
C=CSC(N)C=C >> NC1=CCCCS1  249 ± 2  -110 ± 2
CC(N)=C=CO.CCBS >> CC[BH-](S)/C(=C\O)C(C)=[NH2+]  23 ± 3  -131 ± 3
N#C[C@H]1CCC[C@@H](N=[N+]=[N-])C1 >> N#CC1CCCC=NC1.N#N  178 ± 9  -169 ± 3
N#C[C@H]1CCC[C@@H](N=[N+]=[N-])C1 >> N#CC1CC=CCC1.[N-]=[N+]=N  201 ± 3  80 ± 3
N#C[C@H]1CCC[C@@H](N=[N+]=[N-])C1 >> N#CC1CCC/C(=N\N=N)C1  253 ± 3  43 ± 3
C=CSC(C=C)OC >> CO/C=C/CCC=S  111 ± 2  -24 ± 2
C=CSC(C=C)OC >> C/C=C/OC.C=C=S  174 ± 2  73 ± 2
C=CSC(C=C)OC >> C=CS/C=C/C.C=O  200 ± 2  35 ± 2
C=CSC(C=C)OC >> C=C=COC.CC=S  233 ± 2  133 ± 2
NC1=NC2=C(CC1)C2 >> C=C(N)/N=C1/CC1=C  159 ± 2  37 ± 2
NC1=NC2=C(CC1)C2 >> NC1=CCC2CC2=N1  183 ± 2  -39 ± 2
NC1=NC2=C(CC1)C2 >> N=C1CCC2CC2=N1  279 ± 2  -61 ± 3
NC1=NC2=C(CC1)C2 >> NC1CCC2=CC2=N1  369 ± 3  53 ± 2
NC1=NC2=C(CC1)C2 >> CCC1=C(N=C=N)C1  396 ± 2  18 ± 3
CO[C@H](N)[C@H](C)F >> CC(F)C=N.CO  246 ± 2  77 ± 2
CO[C@H](N)[C@H](C)F >> C=CC(N)OC.F  256 ± 2  72 ± 2
CO[C@H](N)[C@H](C)F >> C/C(F)=C/N.CO  266 ± 2  77 ± 2
CO[C@H](N)[C@H](C)F >> C/C=C(/N)OC.F  277 ± 2  54 ± 2
CO[C@H](N)[C@H](C)F >> COC([NH3+])[C-](C)F  324 ± 2  314 ± 2
CO[C@H](N)[C@H](C)F >> CO[C@@H](C)[C@@H](N)F  535 ± 2  -11 ± 2
CC(O)(CN)C(=O)Cl >> C/C(O)=C(\O)Cl.C=N  192 ± 2  175 ± 2
CC(O)(CN)C(=O)Cl >> CC(O)(Cl)CN.[C-]#[O+]  224 ± 2  14 ± 2
CC(O)(CN)C(=O)Cl >> CC(=O)C(=O)CN.Cl  287 ± 2  63 ± 2
CC(O)(CN)C(=O)Cl >> C=C(CN)C(=O)Cl.O  315 ± 2  66 ± 2
CC(O)(CN)C(=O)Cl >> CC(=O)C(=O)Cl.CN  400 ± 2  87 ± 2